Calculated barriers (electronic energies, gas phase; relative to separate molecules; closed-shell steps only)

C[C@:1]1(OC[C@H]2CS2)[NH:2][CH2:3][O:4]1>>C[C:1](OCC1CS1)=[NH:2].[CH2:3]=[O:4]
broken C1–O4, N2–C3
barrier 35.5 ± 0.7 kcal/mol

C[C@:1]1(OC[C@H]2CS2)[NH:2][CH2:3][O:4]1>>C[C:1](OCC1CS1)=[O:4].[NH:2]=[CH2:3]
broken C1–N2, C3–O4
barrier 41.4 ± 0.7 kcal/mol

C[C@]1(O[CH2:1][C@H:2]2C[S:3]2)NCO1>>CC1(O/[CH:1]=[CH:2]/C[SH:3])NCO1
broken C1–H4, C2–S3; formed S3–H4
barrier 64.3 ± 0.7 kcal/mol

CCC(N=[S:4])=[S:3].N=C=[C:1]=[CH:2]NN>>CCC1=N[S:4][CH:2](NN)[C:1](=C=N)[S:3]1
formed C1–S3, C2–S4
barrier 3.1 ± 2.2 kcal/mol

FC1=C2[S:1][N:2]2SCN1>>FC1=[NH+]CS[N:2]=C1[S-:1]
broken S1–N2
barrier 8.6 ± 2.1 kcal/mol

FC1=C2S[N:1]2[S:2][CH2:3][NH:4]1>>FC(C1=[N:1]S1)=[NH:4].[S:2]=[CH2:3]
broken N1–S2, C3–N4
barrier 28.8 ± 0.6 kcal/mol

FC1=C2S[N:1]2[S:2]CN1>>F/C(=[NH+]/C[S-:2])C1=[N:1]S1
broken N1–S2
barrier 31.1 ± 2.1 kcal/mol

C=C(C)/C(O[CH3:1])=[C:2](/CC)OC>>C=C(C)[C-]([O+]=[CH2:1])[CH:2](CC)OC
broken C1–H3; formed C2–H3
barrier 60.5 ± 0.5 kcal/mol

CO/C(C(C)=[CH2:1])=[C:2](\C[CH3:3])OC>>COC(=C(C)[CH3:1])[C:2]1(OC)C[CH2:3]1
broken C3–H4; formed C1–H4, C2–C3
barrier 74.4 ± 0.5 kcal/mol

CC/[C:2](O[CH3:3])=C(\OC)C(C)=[CH2:1]>>CC[CH:2]1O[CH2:3][CH2:1]C(C)=C1OC
broken C3–H4; formed C1–C3, C2–H4
barrier 76.0 ± 0.5 kcal/mol

C[C@H](C=N)[C@@:1](F)([CH3:2])[Br:3]>>CC(C=N)[C:1](F)=[CH2:2].[BrH:3]
broken C1–Br3, C2–H4; formed Br3–H4
barrier 47.2 ± 0.6 kcal/mol

C[C@H:1](C=N)[C@:2](C)(F)[Br:3]>>C/[C:1](C=N)=[C:2](/C)F.[BrH:3]
broken C1–H4, C2–Br3; formed Br3–H4
barrier 47.5 ± 0.6 kcal/mol

C[C@H:1](C=N)[C@@:2](C)(Br)[F:3]>>C/[C:1](C=N)=[C:2](\C)Br.[FH:3]
broken C1–H4, C2–F3; formed F3–H4
barrier 63.2 ± 0.6 kcal/mol

C[C@@](F)(Br)[C@H:1](C)C=[NH:2]>>CC(F)(Br)/[C:1](C)=C\[NH2:2]
broken C1–H3; formed N2–H3
barrier 64.4 ± 0.6 kcal/mol

C[C@:3](F)([C@@H:2](C=N)[CH3:1])[Br:4]>>C[C:3](F)([CH3:1])[CH:2](C=N)[Br:4]
broken C1–C2, C3–Br4; formed C1–C3, C2–Br4
barrier 67.4 ± 0.6 kcal/mol

C[C@](F)(Br)[C@@H:1](C)[CH:2]=[NH:3]>>CC(F)(Br)[CH2:1]C.[CH:2]#[N:3]
broken C1–C2, N3–H4; formed C1–H4
barrier 101.5 ± 0.6 kcal/mol

C=C(Cl)C1=C=[N:1][CH2:2][NH:3][CH:4]1C>>C=C(Cl)/C(C#[N:1])=[CH:4]/C.[CH2:2]=[NH:3]
broken N1–C2, N3–C4
barrier 8.8 ± 0.7 kcal/mol

C=C(Cl)[C:1]1=C=N[CH2:2][NH:3][CH:4]1C>>C=C(Cl)[C:1]#CN=[CH2:2].C[CH:4]=[NH:3]
broken C1–C4, C2–N3
barrier 33.5 ± 0.8 kcal/mol

C=C(Cl)[C:1]1=C=[N:2]C[NH:3][CH:4]1C>>C=C(Cl)[C:1]#C[NH:2]C/[N:3]=[CH:4]/C
broken C1–C4, N3–H5; formed N2–H5
barrier 50.5 ± 0.8 kcal/mol

C[C@@H]1CSC=C[C@:1]1([CH3:2])[Cl:3]>>CC1CSC=C[C:1]1=[CH2:2].[ClH:3]
broken C1–Cl3, C2–H4; formed Cl3–H4
barrier 42.8 ± 0.6 kcal/mol

C[C@@H:1]1[CH2:2][S:3]C=C[C@:4]1(C)Cl>>C/[C:4](Cl)=C\C=[S:3].C[CH:1]=[CH2:2]
broken C1–C4, C2–S3
barrier 57.9 ± 0.7 kcal/mol

C[C@]1(Cl)C=C[S:3][CH2:2][C@H:1]1C>>CC(Cl)(/C=C\[SH:3])[C:1](C)=[CH2:2]
broken C1–H4, C2–S3; formed S3–H4
barrier 78.1 ± 2.1 kcal/mol

C/N=N\C[CH:3]=[CH2:2].O=S1OC12OOC2=[NH:1]>>C/N=N\C[CH2:3][CH2:2]/[N:1]=C1/OOC12OS2=O
broken N1–H4; formed N1–C2, H4–C3
barrier 63.1 ± 1.0 kcal/mol